Calculated reaction energies (gas phase, electronic energies; reactants and products apart)

From C=C(S)C(C)=N.OC/C=C/[SiH3]
* CC(=N)C(=S)CC(CO)C[SiH3], reaction energy -24.1 ± 0.8 kcal/mol
* C=C(S)C(=C)NC(CO)C[SiH3], reaction energy -12.2 ± 0.8 kcal/mol
* C=C(S)C(=C)NC([SiH3])CCO, reaction energy -9.2 ± 0.8 kcal/mol
* C=C(SC(CO)C[SiH3])C(C)=N, reaction energy -22.2 ± 0.8 kcal/mol
* CC(=N)C(C)(S)OC/C=C/[SiH3], reaction energy -14.0 ± 0.8 kcal/mol

From NC1(O)CC=C(O)C1
* N.O=C1CC=C(O)C1, reaction energy 6.3 ± 0.6 kcal/mol
* N=C1CC=C(O)C1.O, reaction energy 12.6 ± 0.6 kcal/mol
* NC1=CC=C(O)C1.O, reaction energy 16.2 ± 0.6 kcal/mol
* C=C(O)CCC(N)=O, reaction energy -13.2 ± 0.6 kcal/mol
* C/C=C(/O)CC(N)=O, reaction energy -11.1 ± 0.6 kcal/mol
* CC(N)(O)CC=C=O, reaction energy 8.3 ± 0.6 kcal/mol

From NCC(F)=S
* N[C@H]1S[C@H]1F, reaction energy 5.2 ± 0.4 kcal/mol
* FC1(S)CN1, reaction energy 19.6 ± 0.3 kcal/mol
* N/C=C(\F)S, reaction energy 5.2 ± 0.4 kcal/mol
* NC1(F)CS1, reaction energy 2.8 ± 0.3 kcal/mol
* F.S=C1CN1, reaction energy 32.5 ± 0.3 kcal/mol
* F.NC=C=S, reaction energy 24.6 ± 0.3 kcal/mol
* C=N.F[C]S, reaction energy 73.8 ± 0.3 kcal/mol